Loss of chloromethane, calculated (electronic energies, gas phase; products apart; closed-shell steps only; from a machine-learned potential, ±2 kJ/mol)

reaction energy, barrier in kJ/mol
COC(Cl)C(N)=O>>CCl.NC(=O)C=O  30  317
OC(S)CCl>>CCl.OC=S  45  331
COC(=N)CCl>>CCl.COC#N  116  450
CC(=C=S)C(O)CCl>>CC(=C=S)C=O.CCl  39  377
N=C(CCl)OCBr>>CCl.N#COCBr  118  457